Calculated barriers (gas phase, electronic energies; machine-learned potential)

reaction, barrier (kcal/mol)
C=C=CC(CC)OC1=CC1 -> C=C(/C=C/CC)C1CC1=O | 27.2 ± 0.4
C=C[C@@H]1N=C(Cl)C(=O)[C@@H]1C -> C=CC(=O)/C(Cl)=N\C=C\C | 54.0 ± 0.7
C=C[C@@H]1N=C(Cl)C(=O)[C@@H]1C -> C=CC(=O)/C(Cl)=N\C=C/C | 56.1 ± 0.7
C=C[C@@H]1N=C(Cl)C(=O)[C@@H]1C -> C=CC1=[NH+]C(Cl)=C([O-])C1C | 61.9 ± 0.7
C=C[C@@H]1N=C(Cl)C(=O)[C@@H]1C -> C=C/C=N/C1(Cl)O/C1=C\C | 73.0 ± 2.1
C=C[C@@H]1N=C(Cl)C(=O)[C@@H]1C -> C#C.C[C@@H]1C=N[C@@H](Cl)C1=O | 75.6 ± 0.7
C=C[C@@H]1N=C(Cl)C(=O)[C@@H]1C -> C=CC1=NC(Cl)=C(O)C1C | 92.1 ± 0.7
C=C[C@@H]1N=C(Cl)C(=O)[C@@H]1C -> O=C1C(Cl)=N[C@H]2CCC[C@@H]12 | 100.6 ± 0.7